Lowest calculated barriers found (gas phase, electronic energies; products apart, ions in contact; closed-shell steps only; from a machine-learned potential)

Start: CC(C)(C)OC(=[OH+])CCN

| product | barrier (kcal/mol) | reaction energy (kcal/mol) | kind |
|---|---|---|---|
| C.CC(C)=[O+]C(=O)CCN | 49.0 ± 0.7 | +20.6 ± 0.7 | loss of methane |

---

Start: CC(=O)OC(C=[N+](C)C)CN

| product | barrier (kcal/mol) | reaction energy (kcal/mol) | kind |
|---|---|---|---|
| CC(=O)OC(C=[NH2+])CN(C)C | 43.9 ± 0.8 | +13.2 ± 0.8 | [1,3] hydrogen shift |
| CC(=O)OC(CC=[NH2+])N(C)C | 49.6 ± 0.8 | +1.7 ± 0.8 |  |

---

Start: N#CC(N)O/C=C/O

| product | barrier (kcal/mol) | reaction energy (kcal/mol) | kind |
|---|---|---|---|
| NC=C=NC(O)C=O | 33.2 ± 0.6 | +13.7 ± 0.6 | [3,3] sigmatropic shift |
| N#CC=N.O=CCO | 38.0 ± 0.6 | +4.6 ± 0.6 |  |
| N#CC=[NH2+].[O-]/C=C/O | 41.2 ± 2.1 | +37.2 ± 2.1 | dissociation |
| N[C@H]1[C]N[C@H](C=O)O1 | 62.9 ± 0.6 | +20.7 ± 0.6 |  |

---

Start: C#CC(NO)C(C)(C)CO

| product | barrier (kcal/mol) | reaction energy (kcal/mol) | kind |
|---|---|---|---|
| C#CC(=N)C(C)(C)CO.O | 55.3 ± 0.7 | -33.3 ± 0.7 | loss of water |
| C=C1OCC(C)(C)C1NO | 58.2 ± 0.7 | -30.1 ± 0.7 |  |
| C=C=CNO.CC(C)=CO | 60.5 ± 0.7 | +19.4 ± 0.7 |  |
| C=C(C)CO.C=C=CNO | 62.5 ± 0.7 | +23.7 ± 0.7 |  |
| C=C1ONC1C(C)(C)CO | 77.1 ± 0.7 | -12.0 ± 0.7 |  |
| CC1(C)COC=CC1NO | 78.7 ± 0.7 | -31.8 ± 0.7 |  |
| CC(C)(C=C=CON)CO | 100.2 ± 0.8 | +1.3 ± 0.7 |  |

---

Start: C[C@H]1CN(O)[C@@H]1CBr

| product | barrier (kcal/mol) | reaction energy (kcal/mol) | kind |
|---|---|---|---|
| C=CC.O/N=C\CBr | 56.3 ± 2.1 | +12.4 ± 0.6 | retro-[2+2] cycloaddition |
| Br.C=C1C(C)CN1O | 63.2 ± 0.6 | +20.8 ± 0.6 | loss of hydrogen bromide |
| CC1CN=C1CBr.O | 63.2 ± 0.6 | -19.7 ± 0.6 | loss of water |
| C[C@H]1C=N[C@@H]1CBr.O | 65.3 ± 0.6 | -18.2 ± 0.6 | loss of water |

---

Start: CC[C@]1(SC)NCO[C@H]1C

| product | barrier (kcal/mol) | reaction energy (kcal/mol) | kind |
|---|---|---|---|
| CCC1=NCOC1C.CS | 43.4 ± 0.7 | +10.9 ± 0.7 | loss of methanethiol |
| C=N[C@](CC)(SC)[C@H](C)O | 67.5 ± 0.7 | +10.5 ± 0.7 |  |
| C=CC(CC)(NCO)SC | 71.8 ± 0.7 | +10.5 ± 0.7 |  |
| C=S.CC[C@@H]1NCO[C@H]1C | 102.3 ± 0.8 | +27.0 ± 0.7 |  |
| CCOC/N=C(\CC)SC | 102.4 ± 0.7 | +9.7 ± 0.7 |  |